Calculated reactions (gas phase, electronic energies; relative to separate molecules; from a machine-learned potential)

**C=c1onc(C)c1=C.N#CC1N=C1F**
  Cc1noc2c1CN1[C@@H](C#N)[C@@]1(F)C2   barrier 27 ± 4 kJ/mol  ([4+2] cycloaddition)

* * *

**C=NCC(C)(C=N)CC**
  C=NCN/C=C(/C)CC   barrier 171 ± 3 kJ/mol  ([3,3] sigmatropic shift)
  C=C(C=N)CC.C=NC   barrier 238 ± 3 kJ/mol
  CCC1(C)C=NCNC1   barrier 247 ± 3 kJ/mol
  CCC1(C=N)CCNC1   barrier 316 ± 9 kJ/mol
  C#N.C=NCC(C)CC   barrier 417 ± 9 kJ/mol  (loss of hydrogen cyanide)

* * *

**C=C1OC1=S.CCBS**
  CCB(S)CC1OC1=S   barrier 65 ± 3 kJ/mol  (addition)